[3+2] cycloaddition, calculated reaction energy and barrier (gas phase, no zero-point energy; relative to the pair in contact; ±3 kJ/mol)

(reaction energy, barrier; kJ/mol)
C1=C(C2CCC2)C1.[N-]=[N+]=[N-] → C1CC([C@]23C[C@H]2N=N[N-]3)C1: -113, 86
COCC1=CC1.[N-]=[N+]=[N-] → COC[C@]12C[C@H]1N=N[N-]2: -130, 77
CC(C)C1=CC1.[N-]=[N+]=[N-] → CC(C)[C@]12C[C@H]1[N-]N=N2: -113, 84
C1=CC1.[N-]=[N+]=[N-] → C1[C@H]2N=N[N-][C@@H]12: -117, 81
NCC1=CC1.[N-]=[N+]=[N-] → NC[C@]12C[C@H]1[N-]N=N2: -118, 80
COCC1=CC1.[N-]=[N+]=[N-] → COC[C@]12C[C@H]1[N-]N=N2: -129, 89